Lowest calculated barriers found (gas phase, electronic energies; closed-shell steps only; from a machine-learned potential, ±0.5 kcal/mol)

Start: CC1CCSB1O
- C=CCCSBO: barrier 59.0 kcal/mol; reaction energy +29.5 kcal/mol
- C/C=C/CSBO: barrier 71.2 kcal/mol; reaction energy +27.2 kcal/mol
- CC(BO)CC=S: barrier 76.7 kcal/mol; reaction energy +42.8 kcal/mol
- C=CC(C)B(O)S: barrier 78.6 kcal/mol; reaction energy +18.2 kcal/mol